Isomers, calculated energies in kcal/mol (gas phase, electronic energies; best shapes found; machine-learned potential)

| isomer | energy |
|---|---|
| N=c1ccocc1 | 0.0 |
| C#C/C(N)=C/C=O | 22.2 ± 0.5 |
| C#CC(=N)CC=O | 33.5 ± 0.5 |

| isomer | energy |
|---|---|
| C=C[SiH2]C=C | 0.0 |
| C1[C@H]2C[C@@H]1[SiH2]2 | 17.9 ± 0.4 |
| C=CCC=[SiH2] | 25.5 ± 0.4 |

| isomer | energy |
|---|---|
| CCC1CCC(=O)O1 | 0.0 |
| C/C=C/CCC(=O)O | 8.8 ± 0.3 |
| C=CCCCC(=O)O | 11.0 ± 0.3 |
| O=C(O)CCC1CC1 | 16.3 ± 0.3 |
| OC1(O)CC[C@@H]2C[C@@H]21 | 29.8 ± 0.3 |
| OC(O)=CCC1CC1 | 43.4 ± 0.3 |

| isomer | energy |
|---|---|
| O=CC(=O)SCC1=NS1 | 0.0 |
| O=CC1=[N+]([O-])C(=S)CS1 | 10.3 ± 0.7 |
| O=CC12ON1C(=S)CS2 | 21.9 ± 0.7 |
| O=C=C1ON=C(S)CS1 | 23.5 ± 0.7 |

| isomer | energy |
|---|---|
| CC1=CC(C)=C(OC=S)C1 | 0.0 |
| CC1=CC(OC=S)C(C)=C1 | 0.9 ± 0.7 |
| CC1=CC(C)C=C1OC=S | 2.1 ± 0.7 |
| CC1=C[C@@]2(O[C@@H]2S)C(C)=C1 | 14.8 ± 0.7 |
| CC1=C/C(=[O+]\C[S-])C(C)=C1 | 40.0 ± 2.1 |

| isomer | energy |
|---|---|
| O=C1C=CNCO1 | 0.0 |
| C=N/C=C\C(=O)O | 8.0 ± 0.5 |
| O=C=C/C=N\CO | 29.3 ± 0.5 |
| OC1=C=CNCO1 | 58.5 ± 0.5 |